Loss of methanol, calculated (gas phase, no zero-point energy; products apart; closed-shell steps only; ±3 kJ/mol)

(reaction energy, barrier; kJ/mol)
- CO/C(=C/CN)OC#N → CO.N#COC#CCN: 216, 375
- CO[C@H](C)[C@@H](CO)SC → C=CC(CO)SC.CO: 75, 294
- CN/C(=C/OC)OC → CN=C=COC.CO: 113, 245
- COC1(C)CCSN1 → CC1=NSCC1.CO: 34, 215
- CO[C@]1([C@@H](O)Cl)CCSC1 → CO.OC(Cl)C1=CCSC1: 77, 276
- COC(=S)C(=N)CN → CO.N=C1CNC1=S: 115, 266